Isomers by computed energy, kJ/mol (electronic energies, gas phase; best shapes found; ±3 kJ/mol)

isomer,energy
CC1OC(=O)CN1C,0
CC(=O)CN(C)C=O,0
CC(=O)N(C)CC=O,16
C=CN(C)CC(=O)O,39
C=COC(=O)CNC,80
CC(O)N(C)C=C=O,150

---

isomer,energy
C[C@H]1C(=S)OC(=O)[C@@H]1C(N)=O,0
CC1C(=S)OC(O)=C1C(N)=O,45
C[C@H]1C(=S)OC(=O)[C@@H]1C(=N)O,62
CC(C(O)=S)C1C(=O)NC1=O,72
CC(=C=S)C(C(N)=O)C(=O)O,84
C=CC(=S)O/C(O)=C\C(N)=O,167

---

isomer,energy
C=C(C=S)N=O,0
C=CC(=S)N=O,8
O=N[C@]12C[C@H]1S2,103

---

isomer,energy
C=C1CN=CC(Cl)=C1C(C)=O,0
C=C1CN=C=C(Cl)/C1=C(/C)O,200
C=C1C[N+]#CC(Cl)/C1=C(/C)[O-],219
C=C(O)C1=C(C)CN=C=C1Cl,226

---

isomer,energy
N#C/C=C(\[O-])CC#N,0
N#C/C=C(\O)[CH-]C#N,33
N#CC/C=C(\[O-])C#N,39

---

isomer,energy
CC(C)C1COCC1=N,0
CC(C)C1=C(N)COC1,6
C=C(C(=[NH2+])C[O-])C(C)C,211